Calculated barriers for different R in [R]NC(=S)NC(F)F ([1,3] hydrogen shift) (gas phase, no zero-point energy; closed-shell steps only; lowest routes found; ±0.7 kcal/mol)

R = chloromethyl: FC(F)NC(=S)NCCl → FC(F)/N=C(/S)NCCl

barrier relative to R = H, reaction energy (kcal/mol)
H: 0.0, +10.9
methoxy: +0.5, +13.3
chloromethyl: +0.9, +12.6
carboxymethyl: +1.6, +14.4
acetoxy: +3.4, +12.7
formyl: +7.6, +16.5
(R = H: 36.6 kcal/mol)